[1,3] hydrogen shift: 6 computed examples (electronic energies, gas phase; closed-shell steps only; from a machine-learned potential, ±0.6 kcal/mol)

reaction energy in kcal/mol
- CCC(CC)SC(=O)C(=N)O → CCC(CC)SC(=O)C(N)=O: -12.2
- C/C=C/O/C(N)=N/C#N → C/C=C/[OH+]C(=N)N=C=[N-]: 54.8
- CC(=C=C(O)C#N)C=O → C/C(C=O)=C/C(=O)C#N: -19.0
- OC(=C=S)C1=NOCC1 → O=C(C=S)C1=NOCC1: -10.5
- N=C1NC(=O)C1C#CF → NC1=NC(=O)C1C#CF: 3.3
- C=C(O)C(=S)COC → C=C(O)/C(S)=C\OC: 2.6